Calculated reactions (gas phase, no zero-point energy; products apart; from a machine-learned potential, ±0.6 kcal/mol)

reactant: C/C(=C(/O)Br)[CH:2](C=[CH2:1])[O:3][CH3:4]
product: CC(=C(/O)Br)/[CH:2]=C/[CH3:1].[O:3]=[CH2:4]
bonds: broken C2–O3, C4–H5; formed C1–H5
barrier: 43.1 kcal/mol
reaction energy: +6.4 kcal/mol

reactant: COC(/C(=C(/Br)[OH:4])[CH3:3])[CH:2]=[CH2:1]
product: COC(C(C(Br)=[O:4])=[CH2:3])[CH2:2][CH3:1]
bonds: broken C3–H5, O4–H6; formed C1–H5, C2–H6
barrier: 50.2 kcal/mol
reaction energy: -18.6 kcal/mol

reactant: C=C[CH:1](/C(C)=[C:4](\O)Br)[O:2][CH3:3]
product: C=C/[CH:1]=C(\C)[CH:4](O)Br.[O:2]=[CH2:3]
bonds: broken C1–O2, C3–H5; formed C4–H5
barrier: 52.7 kcal/mol
reaction energy: +6.8 kcal/mol

reactant: COC(/C(C)=C(/Br)[OH:3])[CH:2]=[CH2:1]
product: CO[C@@H]1C(C)=C(Br)[O:3][C@@H:2]1[CH3:1]
bonds: broken O3–H4; formed C1–H4, C2–O3
barrier: 53.7 kcal/mol
reaction energy: -10.6 kcal/mol

reactant: C/[CH:1]=C(\Cl)[CH:2](C)[CH2:3][NH2:4]
product: C[CH2:1]/C(Cl)=[CH:2]/C.[CH2:3]=[NH:4]
bonds: broken C2–C3, N4–H5; formed C1–H5
barrier: 53.3 kcal/mol
reaction energy: +23.3 kcal/mol

reactant: C/C=[C:1](\[Cl:2])[CH:3](C)CN
product: CC=[C:1]=[C:3](C)CN.[ClH:2]
bonds: broken C1–Cl2, C3–H4; formed Cl2–H4
barrier: 69.4 kcal/mol
reaction energy: +31.3 kcal/mol

reactant: C/C=C(\Cl)[CH:1](C)[CH2:2][NH2:3]
product: C/C=C(\Cl)[C:1](C)=[CH2:2].[NH3:3]
bonds: broken C1–H4, C2–N3; formed N3–H4
barrier: 70.1 kcal/mol
reaction energy: +12.2 kcal/mol

reactant: CC(C[NH2:3])/[C:2](Cl)=[CH:1]/C
product: C[C@H]1C[NH:3][C@:2]1(Cl)[CH2:1]C
bonds: broken N3–H4; formed C1–H4, C2–N3
barrier: 75.9 kcal/mol
reaction energy: +3.4 kcal/mol

reactant: CC1([NH:2][SiH3])C(=O)[BH2-][NH2+:1]1
product: CC1([NH2+:2][SiH3])C(=O)[BH2-][NH:1]1
bonds: broken N1–H3; formed N2–H3
barrier: 45.6 kcal/mol
reaction energy: +33.8 kcal/mol